Loss of ethane: 7 computed examples (gas phase, electronic energies; products apart; closed-shell steps only)

(barrier, reaction energy; kcal/mol)
C=C[C@](N)(CC)[C@H](N)CC | C=CC(=N)C(N)CC.CC | 101.5 ± 0.7 | 15.1 ± 0.7
CCC/C(=N/O)PCC | CC.CCCC(=P)N=O | 70.2 ± 0.6 | 38.9 ± 2.1
CCC(O)(CC)C(=O)OC | CC.CCC(=O)C(=O)OC | 95.8 ± 0.4 | 17.7 ± 0.4
C/C=C(\C)[C@H](C)[C@](C)(O)CC | C/C=C(\C)C(C)C(C)=O.CC | 91.0 ± 0.5 | 7.9 ± 0.4
C=CC(CC)(NC)OC | C=C/C(=N/C)OC.CC | 101.8 ± 0.6 | 12.3 ± 0.6
CCC(=O)NC(O)=C(C)C | CC.CC(C)=C(O)N=C=O | 87.1 ± 0.7 | 19.7 ± 0.7
CCC(O)=C=CF | CC.O=C=C=CF | 91.3 ± 0.5 | 12.8 ± 0.5